Isomers, calculated energies in kJ/mol (electronic energies, gas phase; best shapes found; machine-learned potential)

CC1=NC2(CC2)CO1 < CC1=NC2(CC1)CO2 < CC12CCC(=CO1)N2 < CC12CC=C(CO1)N2 < CC12CCC(=N1)CO2
0, 16 ± 9, 189 ± 9, 215 ± 9, 307 ± 9

---

COCC(Cl)C[S-] < CSCC(Cl)C[O-] < COC[C-](Cl)CS
0, 40 ± 2, 174 ± 2

---

C=C1OCCC(Cl)=C1C < CC1=C(C)C(Cl)=CCO1 < C=C/C(Cl)=C(/C)C(C)=O < C=C(C(C)=O)/C(Cl)=C\C < CC(=O)C1(C)CC=C1Cl < CC1=C(C)[C@]2(Cl)C[C@@H]2O1
0, 6 ± 3, 12 ± 3, 18 ± 3, 39 ± 3, 49 ± 3

---

C=CCc1ccc(CF)[nH]1 < FCC1=CC2CCCC2=N1 < C=CCC1C=CC(CF)=N1 < F/C=C1\NC2=CC1CCC2
0, 19 ± 3, 67 ± 3, 211 ± 3

---

NCC1=CCC(=O)N1 < NCc1ccc(O)[nH]1 < NCC1C=CC(O)=N1 < NCC1=NC(O)C=C1 < NC/C(N)=C/C=C=O < NCC1=CC=C([O-])[NH2+]1 < O[C@H]1C=C[C@@]2(CN2)N1 < NCc1cc[c-]([OH2+])n1
0, 38 ± 2, 48 ± 2, 98 ± 2, 125 ± 2, 149 ± 2, 170 ± 2, 307 ± 2

---

CSc1ccc(CCO)[nH]1 < CSC1=NC(CCO)=CC1 < CSC1C=CC(CCO)=N1 < CS/C(N)=C/C=C=CCO
0, 40 ± 3, 53 ± 3, 181 ± 3